Addition, calculated (gas phase, electronic energies; relative to separate molecules; closed-shell steps only; machine-learned potential, ±3 kJ/mol)

(barrier, reaction energy; kJ/mol)
- C=C(P)C(F)=S.CC#C/C=C\N → CC#C/C=C\NS/C(F)=C(\C)P: 226, -22
- C=CC(C)F.CBCCCC → CCCCB(C)[C@@H](C)[C@H](C)F: 16, -142
- C=C(Cl)C(C)F.[SiH3]N1CC1 → C[C@@H](F)[C@@](C)(Cl)[C@@H]1CN1[SiH3]: 376, -124
- C/C(CN)=N/O.N/C(F)=C(/N)S → C/C(CN)=N/O[C@@](N)(F)[C@H](N)S: 178, -94
- NC(=O)/N=C/F.SC1C=CN1 → N=C(/N=C/F)O[C@@H]1C[C@@H](S)N1: 151, -48
- CNCN(C)O.O=C(F)SSF → CN(O)CN(C)C(O)(F)SSF: 110, -46
- NCO/C=C/S.S=c1nc(Cl)oo1 → NCO[C@@H](C=S)[C@@]1(Cl)NC(=S)OO1: 94, -94
- C=C(CO)N=N.CC(O)Br → C[C@@H](Br)O[C@](C)(CO)N=N: 216, -73
- NOC1=CN1.O=C1OCCS1 → NO[C@@]1(O[C@@H]2OCCS2)C=N1: 121, -119
- CCN1CC1=O.O=C=CC(Br)Br → CC(C(=O)CC(Br)Br)N1CC1=O: 273, -128